Isomers by computed energy, kcal/mol (gas phase, electronic energies; best shapes found; ±0.6 kcal/mol)

isomer,energy
C=C=C(C)C(=C)C(=O)O,0
C=CC(=O)OCC#CC,12
C=C=C(O)OCC#CC,56

---

isomer,energy
C/C(C=O)=C(\C)C(C)F,0
CC(=C/O)/C(C)=C(\C)F,4
C=C(/C(C)=C\O)C(C)F,8
C/C(=C/O)[C@]1(C)C[C@@H]1F,22

---

isomer,energy
FC(F)/C=C\Br,0
C=C(Br)C(F)F,0
FC(F)=CCBr,1
F/C=C/C(F)Br,6
F[C@H]1C(Br)[C@@H]1F,22

---

isomer,energy
CBSC(C)CO,0
CBSCCCO,2
C[BH2-][S+]1CC1CO,39

---

isomer,energy
FC(F)/C=C/Br,0
F/C=C/C(F)Br,7
FC/C(F)=C\Br,10

---

isomer,energy
CC(Cl)/C(F)=C(Br)\C=C/N,0
C[C@H](Cl)[C@H](F)/C(Br)=C\C=N,3
C/C=C(F)\C(Br)=C\C(N)Cl,4
C[C@H](Cl)[C@]1(F)C(Br)=C[C@H]1N,9

---

isomer,energy
CC[C@@H]1/C(=C/F)N=C[C@H]1C,0
CC[C@H]1[C@@H]2CC(CF)=N[C@H]12,5
C=CC(/C=N\C=C/F)CC,25
CC[C@H]1[C@H](C)[C@@H]1N=C=CF,42

---

isomer,energy
CC1=C(S)CNC=NC1,0
C/C(S)=C(C)\C=N\C=N,3
C/C(S)=C(\C)CN=C=N,4
C/C(S)=C(/C)CN=C=N,5
C=C1S[C@H](N)N2C[C@]12C,7
C=C(S)C(=C)CNC=N,7
C=C(S)C(=C)C/N=C/N,8
CC12CN1CNCC2=S,15
CC(=S)C1(C)CN1C=N,19
C=C(S)C1(C)CN1C=N,22

---

isomer,energy
NC1=NOCC1,0
CC1ON=C1N,19
C/C=C(/N)N=O,22
CC1C(=N)N1O,42

---

isomer,energy
BrC1CCCO1,0
OCC/C=C\Br,15
O[C@H]1C[C@@H]1CBr,20
BrCC1CCO1,22